Computed reactions, easiest found (electronic energies, gas phase; relative to separate molecules; machine-learned potential)

{"reactant": "C#CCCC(=O)OC.O=CO", "reactions_kcal_mol": [{"product": "C#CCCC(O)(OC)OC=O", "barrier": 16.5, "reaction_energy": 3.7, "error": 0.5, "type": "addition"}]}

{"reactant": "CC(=O)OCCC#N.O=CO", "reactions_kcal_mol": [{"product": "CC(=O)OCCC(=N)OC=O", "barrier": 21.5, "reaction_energy": -1.4, "error": 0.8, "type": "addition"}, {"product": "CC(O)(OC=O)OCCC#N", "barrier": 34.6, "reaction_energy": 3.0, "error": 0.8, "type": "addition"}, {"product": "CC(=O)OCC=C=NC(O)O", "barrier": 42.0, "reaction_energy": 23.4, "error": 0.8, "type": "addition"}, {"product": "C=C(OCCC#N)OC(O)O", "barrier": 47.3, "reaction_energy": 29.3, "error": 0.8, "type": "addition"}, {"product": "CC(=O)OCC/C=N/OC=O", "barrier": 72.1, "reaction_energy": 32.9, "error": 0.8, "type": "addition"}]}

{"reactant": "COC(=O)Cc1ccncc1.O=CO", "reactions_kcal_mol": [{"product": "COC(O)(Cc1ccncc1)OC=O", "barrier": 34.6, "reaction_energy": 2.6, "error": 1.0, "type": "addition"}, {"product": "COC(=O)CC1(OC=O)C=CN=CC1", "barrier": 48.5, "reaction_energy": 18.6, "error": 1.0, "type": "addition"}]}

{"reactant": "COC(C)=O.O=CO", "reactions_kcal_mol": [{"product": "COC(C)(O)OC=O", "barrier": 12.8, "reaction_energy": 3.5, "error": 0.3, "type": "addition"}, {"product": "C=C(OC)OC(O)O", "barrier": 46.5, "reaction_energy": 28.1, "error": 0.4, "type": "addition"}]}